Isomers by computed energy, eV (electronic energies, gas phase; best shapes found; machine-learned potential, ±0.03 eV)

CSC(C)(C)CC(C)Cl < CCC(Cl)C(C)(C)SC < CSC(C)(C)CCCCl
0.00, 0.01, 0.03

F/N=C1/ONCCCS1 < C=CCN(F)C(=S)ON ≈ C=CCS/C(=N\F)ON
0.00, 0.67, 0.67

NC(=O)/C=C\Br < N=C(O)/C=C\Br < NC(O)=C=CBr
0.00, 0.55, 1.54

C[C@@](O)(F)[C@@H]1C=NOCC1 < C/C=C(\C=N/O)C(C)(O)F < CC(O)(F)C1(/C=N\O)CC1 < CC/C(=C\N=O)C(C)(O)F
0.00, 0.32, 0.59, 0.91

C=CC(F)C=C=CC < CC1=C=CCC(F)C1 < CC1=C=CC(F)CC1
0.00, 0.09, 0.15

COC1=C(C)CC(=S)C1 < C=C1C(=S)CC1(C)OC < CO[C@@]12CC(=S)[C@]1(C)C2 < CO[C@@]12C=C(S)[C@]1(C)C2 < CO[C@]12C[C@@]1(C)[C@H]1S[C@H]12 < COC1(CC=S)C=C1C
0.00, 0.91, 1.23, 2.05, 2.10, 2.17

CC(=O)/C(C)=C(/C#N)OC=N < CC1=CC(C#N)(OC=N)CO1 < COC(C)=C=C1OC=NC1=N < COC(C)=C=C(C#N)OC=N
0.00, 0.04, 1.10, 1.57

C=C(C)C=C=NCO < CC(C)=CC1=NC1O < C=C(C)C#CNCO
0.00, 0.15, 0.55

CC(=O)C(F)C=N < N=COC/C=C/F < N=C/C(F)=C/CO < N=C/C=C/OCF < N=C[C@@H](F)[C@@H]1CO1 < N/C=C(/F)C1CO1 < [O-][C@H]1C[NH+]=C[C@H]1F
0.00, 0.54, 0.56, 0.68, 1.20, 1.26, 2.28

O=NO/C=C\Br < O=[N+]([O-])/C=C\Br < [O-][N+]1=CC(Br)O1 < [O-][N+](O)=C=CBr
0.00, 0.20, 0.84, 1.66